Calculated reaction energies (electronic energies, gas phase; relative to separate molecules; ±3 kJ/mol)

CP(F)CO.N=C=C=NO
* CP(F)COC(N)=C=NO, ΔE = -107 kJ/mol